Computed activation energies (gas phase, no zero-point energy)

NC1(O)C=C(Cl)C1

| product | barrier (kJ/mol) | kind |
|---|---|---|
| C=C(Cl)/C=C(/N)O | 123 ± 2 | ring opening |
| C=C(Cl)/C=C(\N)O | 142 ± 2 | ring opening |
| N.O=C1C=C(Cl)C1 | 173 ± 2 | loss of ammonia |
| C=C(Cl)CC(N)=O | 178 ± 2 |  |
| C=C(Cl)CC(=N)O | 207 ± 2 |  |
| N=C1C=C(Cl)C1.O | 227 ± 2 | loss of water |
| NC1=CC(O)(Cl)C1 | 264 ± 2 | [1,3] shift of a group |

* * *

CCC1=CC(N)(ON)C=NC1

| product | barrier (kJ/mol) | kind |
|---|---|---|
| CCC1=CC(=N)C=NC1.[NH3+][O-] | 121 ± 3 |  |
| CCc1cncc(ON)c1.N | 182 ± 3 | loss of ammonia |
| C/C=C1/CN[C@@H]2[C@H]1[C@@]2(N)ON | 318 ± 3 |  |

* * *

O=C=NC(=O)N=O

| product | barrier (kJ/mol) | kind |
|---|---|---|
| N#CON=O.[C-]#[O+] | 220 ± 9 | loss of carbon monoxide |